Isomers by computed energy, kcal/mol (gas phase, no zero-point energy; best shapes found)

| isomer | energy |
|---|---|
| CC1=NCCCS1 | 0.0 |
| CC(=S)N1CCC1 | 16.7 ± 0.5 |
| C=CC/N=C(/C)S | 21.9 ± 0.5 |
| C=C(S)N1CCC1 | 35.5 ± 0.5 |
| CC(=S)[NH+]1C[CH-]C1 | 106.7 ± 0.6 |

---

| isomer | energy |
|---|---|
| C=C1OC=NC1(N)OCC | 0.0 |
| C=C1OCN2NC12OCC | 39.3 ± 0.7 |
| C=C1OC[N-][NH+]=C1OCC | 46.6 ± 0.7 |
| CCO[C@]12N3CO[C@@]1(C)N32 | 52.6 ± 0.7 |
| C#CC1(OCC)NN1CO | 70.7 ± 0.7 |

---

| isomer | energy |
|---|---|
| CCSC1=CB(C)C(C)S1 | 0.0 |
| CB1CCC(C)SC(=S)C1 | 4.2 ± 0.7 |
| C=CB(C)CC(=S)SCC | 18.9 ± 0.7 |
| C=CB(C)/C=C(\S)SCC | 28.2 ± 0.7 |

---

| isomer | energy |
|---|---|
| CC/N=C(\CN)CO | 0.0 |
| CCN/C(=C/O)CN | 2.5 ± 0.6 |
| CCNC1(CN)CO1 | 11.5 ± 0.6 |

---

| isomer | energy |
|---|---|
| C[C@H]1C=CC(=O)[C@@H](C)O1 | 0.0 |
| CC1=CC=C(O)C(C)O1 | 5.1 ± 0.4 |
| CC1=C(O)C=CC(C)O1 | 11.1 ± 0.4 |
| C[C@H]1C[C@H]2C[C@@H](O1)C2=O | 15.9 ± 0.4 |

---

| isomer | energy |
|---|---|
| CC(=O)/C=C(\C)N | 0.0 |
| C=C(N)C(=O)CC | 4.0 ± 0.5 |
| C=C(N)CC(C)=O | 5.0 ± 0.5 |
| CC1C=C(N)CO1 | 13.5 ± 0.5 |
| C[C@@H]1C[C@]1(N)C=O | 20.0 ± 0.5 |
| C=CC(O)C(=C)N | 23.7 ± 0.5 |
| C=C(N)[C@H]1O[C@@H]1C | 28.8 ± 0.5 |
| C[C@@H](O)[C@@H]1C=C1N | 51.1 ± 0.5 |
| C=C(N)[CH-]/[O+]=C\C | 70.7 ± 0.5 |

---

| isomer | energy |
|---|---|
| COCC1=NCCO1 | 0.0 |
| C/C=N\C(=O)COC | 0.6 ± 0.6 |
| CO/C=C1/NCCO1 | 16.5 ± 0.6 |
| COC=C=NCCO | 33.6 ± 0.6 |

---

| isomer | energy |
|---|---|
| C[C@H]1C[C@H](C)[C@@H]2CC[C@H]1O2 | 0.0 |
| CC[C@@H]1OC=C(C)C[C@@H]1C | 11.6 ± 0.4 |
| C[C@H]1C[C@H](C)C=CC[C@@H]1O | 14.1 ± 0.4 |
| CCC[C@H](C)[C@H]1CC=CO1 | 19.4 ± 0.4 |

---

| isomer | energy |
|---|---|
| C/N=C(C)\N=C\ONC | 0.0 |
| C=C(/N=C/ONC)NC | 4.5 ± 0.6 |
| C/N=C(/C)NC1ON1C | 8.3 ± 0.6 |
| CNOC1N=C(C)N1C | 13.7 ± 0.6 |

---

| isomer | energy |
|---|---|
| CC=C=C(C)N=N | 0.0 |
| CC#C[C-](C)[NH+]=N | 10.0 ± 0.5 |
| C/C(=N/N)C1=CC1 | 13.5 ± 0.5 |